Computed activation energies (gas phase, no zero-point energy; relative to separate molecules; closed-shell steps only)

{"reactant": "CN1[C@@H](N)[C@@H]1[SiH2]CN", "reactions_kcal_mol": [{"product": "CN(/C=C/N)[SiH2]CN", "barrier": 36.5, "error": 0.6}, {"product": "C/N=C/C(N)[SiH2]CN", "barrier": 47.0, "error": 0.6}, {"product": "C[NH+]1C(N)C1[SiH-]CN", "barrier": 54.9, "error": 0.6, "type": "[1,3] hydrogen shift"}, {"product": "CNC(C=N)[SiH2]CN", "barrier": 57.5, "error": 0.6}, {"product": "C/N=C(\\N)C[SiH2]CN", "barrier": 60.3, "error": 2.1}, {"product": "CN(C=N)C[SiH2]CN", "barrier": 85.0, "error": 0.6}, {"product": "CN1[SiH2][C@H]1[C@@H](N)CN", "barrier": 90.8, "error": 0.7}]}

{"reactant": "C#CP.C=C(C)C(=C)F", "reactions_kcal_mol": [{"product": "CC1=C(F)CC(P)=CC1", "barrier": 23.4, "error": 0.7, "type": "[4+2] cycloaddition"}, {"product": "C=C(F)C(C)(C)C=C=P", "barrier": 25.5, "error": 0.6, "type": "addition"}, {"product": "C=C(C)C(C)(F)C=C=P", "barrier": 25.7, "error": 0.6, "type": "addition"}]}

{"reactant": "COC(C)(C)C=C=O", "reactions_kcal_mol": [{"product": "COC(=O)C=C(C)C", "barrier": 38.4, "error": 0.3, "type": "[1,3] shift of a group"}, {"product": "C=O.CC(C)=CC=O", "barrier": 49.4, "error": 0.4, "type": "loss of formaldehyde"}, {"product": "CC1(C)OCC1C=O", "barrier": 58.8, "error": 2.0}, {"product": "CC(C)=C=C=O.CO", "barrier": 59.3, "error": 0.3, "type": "loss of methanol"}, {"product": "C=C(C)C=C=O.CO", "barrier": 63.6, "error": 0.3, "type": "loss of methanol"}, {"product": "C#CO.C=C(C)OC", "barrier": 64.8, "error": 0.4}]}

{"reactant": "C[C@@H](O)[C@H](S)Cl", "reactions_kcal_mol": [{"product": "CC(O)C=S.Cl", "barrier": 44.2, "error": 0.4, "type": "loss of hydrogen chloride"}, {"product": "CC(O)[CH-][SH+]Cl", "barrier": 51.2, "error": 0.4, "type": "[1,2] shift of a group"}, {"product": "C/C=C(/S)Cl.O", "barrier": 70.7, "error": 0.4, "type": "loss of water"}]}

{"reactant": "CC(=O)COC(C)=O", "reactions_kcal_mol": [{"product": "CC1=COC(C)(O)O1", "barrier": 47.3, "error": 0.3}, {"product": "CC(=O)O/C=C(/C)O", "barrier": 47.6, "error": 0.3, "type": "[1,3] hydrogen shift"}, {"product": "C=C1OCC(C)(O)O1", "barrier": 56.6, "error": 0.3}, {"product": "C=C1COC(C)(O)O1", "barrier": 56.9, "error": 0.3}, {"product": "CC(=O)O/C=C(\\C)O", "barrier": 69.0, "error": 0.3, "type": "[1,3] hydrogen shift"}, {"product": "C=C(O)COC(C)=O", "barrier": 69.7, "error": 0.3, "type": "[1,3] hydrogen shift"}, {"product": "C=C(O)OCC(C)=O", "barrier": 75.6, "error": 0.3, "type": "[1,3] hydrogen shift"}, {"product": "C=C=O.CC(=O)CO", "barrier": 77.9, "error": 0.3, "type": "loss of ketene"}, {"product": "CC1(O)COC(=O)C1", "barrier": 84.6, "error": 0.3}, {"product": "CC(=O)C=O.C[C]O", "barrier": 99.8, "error": 0.3}]}

{"reactant": "NC#C[C@@H]1O[C@@H]1N", "reactions_kcal_mol": [{"product": "N=CC(O)C#CN", "barrier": 35.5, "error": 0.5}, {"product": "N=COC=C=CN", "barrier": 39.4, "error": 0.5}]}

{"reactant": "CC(=O)OCOc1ccccc1", "reactions_kcal_mol": [{"product": "C=O.CC(=O)Oc1ccccc1", "barrier": 58.5, "error": 0.5, "type": "loss of formaldehyde"}, {"product": "C=O.CC(=O)C1C=CC=CC1=O", "barrier": 62.1, "error": 0.5, "type": "loss of formaldehyde"}, {"product": "C=C(O)OCOc1ccccc1", "barrier": 77.5, "error": 0.5, "type": "[1,3] hydrogen shift"}, {"product": "C=C1OCO[C@@H]2C=CC=C[C@H]2O1", "barrier": 88.0, "error": 0.5}, {"product": "CC(=O)OC=O.c1ccccc1", "barrier": 101.0, "error": 0.5}]}

{"reactant": "CC(=O)OC1(Cl)CN1", "reactions_kcal_mol": [{"product": "CC(=O)O.ClC1=NC1", "barrier": 36.2, "error": 0.6, "type": "loss of acetic acid"}, {"product": "CC(=O)OC1=NC1.Cl", "barrier": 38.9, "error": 0.6, "type": "loss of hydrogen chloride"}, {"product": "CC(=O)OC1=CN1.Cl", "barrier": 66.9, "error": 0.6, "type": "loss of hydrogen chloride"}]}

{"reactant": "CC(Cl)(Br)BO", "reactions_kcal_mol": [{"product": "CC(Cl)B(O)Br", "barrier": 30.4, "error": 0.4}, {"product": "Br.C=C(Cl)BO", "barrier": 45.4, "error": 0.4, "type": "loss of hydrogen bromide"}, {"product": "C=C(Br)BO.Cl", "barrier": 48.1, "error": 0.4, "type": "loss of hydrogen chloride"}, {"product": "C=CCl.OBBr", "barrier": 58.6, "error": 0.4}, {"product": "CC1(Br)BO1.Cl", "barrier": 60.5, "error": 0.4, "type": "loss of hydrogen chloride"}, {"product": "Br.CC(Cl)B=O", "barrier": 61.5, "error": 0.4, "type": "loss of hydrogen bromide"}, {"product": "CC(Br)B=O.Cl", "barrier": 61.6, "error": 0.4, "type": "loss of hydrogen chloride"}, {"product": "CC(Cl)(Br)B=O.[H][H]", "barrier": 65.4, "error": 0.4, "type": "loss of hydrogen"}]}

{"reactant": "S=C1CC=C1CBr", "reactions_kcal_mol": [{"product": "C=CC(=C=S)CBr", "barrier": 29.9, "error": 0.5, "type": "ring opening"}, {"product": "Br.C=C1C=CC1=S", "barrier": 57.8, "error": 0.5, "type": "loss of hydrogen bromide"}, {"product": "S[C@@]12C[C@@H]1/C2=C/Br", "barrier": 60.5, "error": 0.5}, {"product": "SC1=CC=C1CBr", "barrier": 81.7, "error": 0.5, "type": "[1,3] hydrogen shift"}]}

{"reactant": "CC1=C(C=O)CCN1O", "reactions_kcal_mol": [{"product": "CC1=NCC=C1C=O.O", "barrier": 48.7, "error": 2.1, "type": "loss of water"}, {"product": "CC1=NCCC1(O)C=O", "barrier": 48.8, "error": 2.1, "type": "[1,3] shift of a group"}, {"product": "C/C(=N\\O)C1(C=O)CC1", "barrier": 63.6, "error": 2.1, "type": "[1,3] shift of a group"}]}

{"reactant": "CNN=C=O.C[C@@H](Cl)[C@@H](S)Br", "reactions_kcal_mol": [{"product": "C[NH2+]/N=C(/[O-])S[C@@H](Br)[C@@H](C)Cl", "barrier": 4.7, "error": 0.8, "type": "addition"}, {"product": "CN/N=C(/O)S[C@@H](Br)[C@@H](C)Cl", "barrier": 34.0, "error": 0.8, "type": "addition"}]}